Calculated reactions, lowest barriers found (gas phase, no zero-point energy; reactants and products apart; machine-learned potential, ±0.6 kcal/mol)

From FC1CC=N1.O=C=C(Cl)C=S

| product | barrier (kcal/mol) | reaction energy (kcal/mol) | kind |
|---|---|---|---|
| O=C(/C(Cl)=C/[S-])[N+]1=CCC1F | -2.5 | -8.4 | addition |
| O=C([C@H](Cl)C=S)N1C=C[C@H]1F | 39.5 | -26.3 | addition |

---

From C=CC/C=C/O.C=COC

| product | barrier (kcal/mol) | reaction energy (kcal/mol) | kind |
|---|---|---|---|
| C=C/C=C/[C@H](O)[C@H](C)OC | 38.5 | -25.3 | addition |
| C=CCC(C=O)CCOC | 40.9 | -28.3 | addition |
| C=CC/C=C/OCCOC | 62.3 | -9.4 | addition |

---

From C#N.O/C=C\C1CO1

| product | barrier (kcal/mol) | reaction energy (kcal/mol) | kind |
|---|---|---|---|
| N=C[C@H](C=O)[C@H]1CO1 | 26.9 | -10.8 | addition |
| C=N[C@H](C=O)[C@H]1CO1 | 47.1 | -3.5 | addition |
| N=CC(O)/C=C1/CO1 | 50.6 | 2.5 | addition |

---

From COC(=O)/C=C\O.P

| product | barrier (kcal/mol) | reaction energy (kcal/mol) | kind |
|---|---|---|---|
| COC(=O)CC(O)P | 49.3 | -11.5 | addition |
| COC(=O)C(P)CO | 55.7 | -13.1 | addition |
| COC(O)(P)/C=C\O | 56.6 | 16.3 | addition |
| CO.O=C(P)/C=C\O | 69.8 | 14.4 |  |